Computed reactions, easiest found (gas phase, no zero-point energy; products apart; machine-learned potential, ±0.4 kcal/mol)

Start: CC(N)SCP

| product | reaction energy (kcal/mol) | barrier (kcal/mol) |
|---|---|---|
| CC=N.PCS | +19.9 | 46.4 |
| C=P.CC(N)S | +23.6 | 57.4 |
| CC([S-])[NH2+]CP | +27.0 | 67.0 |
| C=CSCP.N | +18.7 | 73.0 |